Calculated reactions, lowest barriers found (electronic energies, gas phase; reactants and products apart; from a machine-learned potential)

**C=C/C(C)=C/CSC**
* CSCC1CC=C1C, reaction energy 0.43 ± 0.02 eV, barrier 1.97 ± 0.02 eV
* C=CC(C)C=C.C=S, reaction energy 1.47 ± 0.02 eV, barrier 2.08 ± 0.02 eV
* C=CC1(C)CCSC1, reaction energy -0.61 ± 0.02 eV, barrier 4.07 ± 0.03 eV
**CC(=N)BO.C[C@@H]1S[C@@]1(C)O**
* C=CC(C)=S.CC(=[NH2+])[BH-](O)O, reaction energy -0.19 ± 0.03 eV, barrier 1.60 ± 0.03 eV
**OCCC=C=S**
* SC1=CCCO1, reaction energy -0.54 ± 0.02 eV, barrier 1.33 ± 0.02 eV
* [OH+]=CC/C=C/[S-], reaction energy 1.88 ± 0.09 eV, barrier 1.95 ± 0.09 eV
* C=CC=S.C=O, reaction energy 0.67 ± 0.02 eV, barrier 2.32 ± 0.02 eV
* S=C1CCCO1, reaction energy -1.16 ± 0.02 eV, barrier 2.45 ± 0.02 eV
* OCCC#CS, reaction energy 0.54 ± 0.02 eV, barrier 2.51 ± 0.02 eV
* OC/C=C/C=S, reaction energy -0.21 ± 0.02 eV, barrier 2.80 ± 0.02 eV
**CC1C(=S)CC(N)=C1C(=S)S**
* CC1C(=S)CC(=N)C1=C(S)S, reaction energy 0.57 ± 0.03 eV, barrier 0.61 ± 0.03 eV
* C[C@@]12S[C@@H]1CC(N)=C2C(=S)S, reaction energy 0.01 ± 0.03 eV, barrier 1.85 ± 0.03 eV
* C[C@@H]1C(=S)CC(=N)[C@@H]1C(=S)S, reaction energy 0.60 ± 0.03 eV, barrier 1.91 ± 0.03 eV
* CC1C(=S)CC(=N)C1=C=S.S, reaction energy 1.69 ± 0.03 eV, barrier 2.08 ± 0.03 eV
* C[C@@H]1[C@]2(C(=S)S)C(=N)C[C@]12S, reaction energy 1.68 ± 0.03 eV, barrier 3.09 ± 0.03 eV